Calculated barriers (gas phase, electronic energies; relative to separate molecules; from a machine-learned potential, ±0.8 kcal/mol)

reaction, barrier (kcal/mol)
C=CC1NO1.CCC1C=NC1>>CC[C@@H]1C=N[C@H]1CC[C@H]1NO1,32
C=CC[C@@H]1COC(=O)[C@H]1P(C)C>>C=CC.CP(C)C1=CCOC1=O,49
C=CC[C@@H]1COC(=O)[C@H]1P(C)C>>CP1CCCC[C@@H]2COC(=O)[C@H]21,102